Computed reactions, easiest found (electronic energies, gas phase; products apart; closed-shell steps only)

Reactions of CC1(C=N)CC=C=NS1
→ C[C@@]12C=N[C@@H](C=NS1)C2: Ea = 258 ± 9 kJ/mol   reaction energy -197 ± 3 kJ/mol

---

Reactions of N=C=C=C(Cl)CN
→ Cl.N#CC#CCN: Ea = 173 ± 2 kJ/mol   reaction energy -25 ± 2 kJ/mol  (loss of hydrogen chloride)
→ N=C(Cl)C#CCN: Ea = 177 ± 2 kJ/mol   reaction energy -29 ± 2 kJ/mol  ([1,3] shift of a group)
→ C=N.N=CC#CCl: Ea = 246 ± 2 kJ/mol   reaction energy +117 ± 2 kJ/mol
→ NC#C/C(Cl)=C/N: Ea = 269 ± 2 kJ/mol   reaction energy -35 ± 2 kJ/mol  ([1,5] hydrogen shift)
→ N#C/C=C(/Cl)CN: Ea = 298 ± 2 kJ/mol   reaction energy -158 ± 2 kJ/mol